Computed reactions, easiest found (gas phase, no zero-point energy; reactants and products apart; closed-shell steps only; from a machine-learned potential)

C=C1BCC/C1=C\N
  NC1CC2=C1CCB2   barrier 39 ± 1 kcal/mol, ΔE +16 ± 1 kcal/mol
  BC(=C)/C(C=C)=C/N   barrier 46 ± 1 kcal/mol, ΔE +24 ± 1 kcal/mol
  C=C1BCCC1[C]N   barrier 63 ± 1 kcal/mol, ΔE +37 ± 1 kcal/mol
  C=C1[BH-]=CCC1C=[NH2+]   barrier 66 ± 1 kcal/mol, ΔE +36 ± 1 kcal/mol
  C=C1BCCC1C=N   barrier 68 ± 1 kcal/mol, ΔE +2 ± 1 kcal/mol
  CC1=[BH-]CC=C1C=[NH2+]   barrier 87 ± 1 kcal/mol, ΔE +25 ± 2 kcal/mol


C=CC(C)C[SiH3]
  C/C=C/C.C=[SiH2]   barrier 63 ± 1 kcal/mol, ΔE +40 ± 1 kcal/mol
  C[C@H]1C[SiH2][C@@H]1C   barrier 65 ± 1 kcal/mol, ΔE -7 ± 1 kcal/mol
  CC1CC[SiH2]C1   barrier 94 ± 1 kcal/mol, ΔE -24 ± 1 kcal/mol


COCO.CP(Cl)CN
  COCOP(C)CN.Cl   barrier 39 ± 1 kcal/mol, ΔE +5 ± 1 kcal/mol


C#CN[C@H]1C(=C=O)OC[C@H]1O
  [O-]C1=C2OC[C@@H](O)[C@H]2[NH+]=C=C1   barrier 22 ± 1 kcal/mol, ΔE +4 ± 2 kcal/mol
  C#CN1[C@@H]2[C@H](O)CO[C@@]21C=O   barrier 49 ± 2 kcal/mol, ΔE +1 ± 1 kcal/mol


CCC(Cl)/C(C#N)=C/F
  N#C[C@]1(CF)CC[C@@H]1Cl   barrier 72 ± 2 kcal/mol, ΔE +3 ± 1 kcal/mol
  C/C=C\Cl.N=C=C=CF   barrier 83 ± 1 kcal/mol, ΔE +62 ± 1 kcal/mol
  C[C@H]1N[C]/C(=C\F)[C@@H]1Cl   barrier 93 ± 1 kcal/mol, ΔE +36 ± 1 kcal/mol
  N=C1CCC(Cl)/C1=C/F   barrier 97 ± 1 kcal/mol, ΔE -2 ± 1 kcal/mol


CO/C=N\C(C)=C(\N)F
  C/C(=N/C=O)C(C)(N)F   barrier 52 ± 1 kcal/mol, ΔE -30 ± 1 kcal/mol


N/N=C(/N)CCl.O=c1socc1F
  N=N[C@](N)(CCl)[C@@]1(F)COSC1=O   barrier 37 ± 1 kcal/mol, ΔE -8 ± 1 kcal/mol
  N=C(CCl)N(N)C1(O)SOC=C1F   barrier 40 ± 1 kcal/mol, ΔE +6 ± 1 kcal/mol
  N/N=C(\CCl)NC1(O)SOC=C1F   barrier 46 ± 1 kcal/mol, ΔE +1 ± 1 kcal/mol
  N/C(=C\Cl)N(N)C1(F)COSC1=O   barrier 48 ± 1 kcal/mol, ΔE -7 ± 1 kcal/mol


C=C1[C]NO1.O=C1CSC1Cl
  C=C1O[NH+]=C1SC(Cl)C(=C)[O-]   barrier 9 ± 1 kcal/mol, ΔE 0 ± 2 kcal/mol


BrCC1CCNO1
  CC1(Br)CCNO1   barrier 60 ± 1 kcal/mol, ΔE -7 ± 1 kcal/mol
  N=CCC(O)CBr   barrier 62 ± 2 kcal/mol, ΔE -32 ± 1 kcal/mol
  ONCC/C=C\Br   barrier 69 ± 1 kcal/mol, ΔE +13 ± 1 kcal/mol
  ONC/C=C/CBr   barrier 86 ± 1 kcal/mol, ΔE +11 ± 1 kcal/mol


C=C/C(Br)=N/O
  Br.C=CC#[N+][O-]   barrier 35 ± 1 kcal/mol, ΔE +28 ± 1 kcal/mol
  ON1CC=C1Br   barrier 46 ± 1 kcal/mol, ΔE +27 ± 1 kcal/mol
  C=C/C(Br)=[NH+]/[O-]   barrier 57 ± 1 kcal/mol, ΔE +13 ± 1 kcal/mol
  C=C=C(Br)NO   barrier 77 ± 1 kcal/mol, ΔE +33 ± 1 kcal/mol


C=C=C(N)C1=C(C)P1
  C=C/C(N)=C1/PC1=C   barrier 33 ± 1 kcal/mol, ΔE -15 ± 1 kcal/mol
  C=C/C(N)=C1P=C\1C   barrier 34 ± 1 kcal/mol, ΔE -18 ± 1 kcal/mol
  C#C/C(N)=C1/PC1C   barrier 43 ± 1 kcal/mol, ΔE -6 ± 1 kcal/mol
  C=C1PC12C(C)=C2N   barrier 46 ± 1 kcal/mol, ΔE +17 ± 1 kcal/mol
  C=C/C(N)=C1P=C/1C   barrier 54 ± 1 kcal/mol, ΔE -19 ± 1 kcal/mol
  C=C=C(N)C(P)=C=C   barrier 63 ± 2 kcal/mol, ΔE +3 ± 1 kcal/mol
  C=C=C(N)C(=P)C=C   barrier 70 ± 1 kcal/mol, ΔE -10 ± 1 kcal/mol


FC1C=CC1=S
  F/C=C/C=C=S   barrier 26 ± 1 kcal/mol, ΔE -3 ± 1 kcal/mol
  F[C@H]1[C@@H]2[C@H]3S[C@]213   barrier 65 ± 1 kcal/mol, ΔE +64 ± 1 kcal/mol
  F[C@H]1C2=C[C@@]21S   barrier 83 ± 1 kcal/mol, ΔE +47 ± 1 kcal/mol
  FSC1=CC=C1   barrier 85 ± 1 kcal/mol, ΔE +52 ± 1 kcal/mol
  FC1=CC=C1S   barrier 86 ± 1 kcal/mol, ΔE +40 ± 1 kcal/mol